Calculated barriers for different R in [R]CC(=O)F (loss of carbon monoxide) (gas phase, no zero-point energy; products apart; closed-shell steps only; lowest routes found)

R = methylthio: CSCC(=O)F → CSCF.[C-]#[O+]

barrier, reaction energy (kJ/mol)
- methoxy  324 ± 2  +46 ± 2
- phenoxy  338 ± 3  +47 ± 3
- hydroxy  352 ± 1  +64 ± 2
- methylthio  362 ± 2  +80 ± 2
- fluoro  372 ± 2  +41 ± 2
- 2-furyl  377 ± 3  +86 ± 3
- phenyl  378 ± 3  +87 ± 3
- acetoxy  379 ± 2  +60 ± 2
- cyclopropyl  379 ± 2  +85 ± 2
- trifluoromethoxy  379 ± 3  +50 ± 3
- vinyl  385 ± 2  +87 ± 2
- cyclobutyl  391 ± 2  +89 ± 2
- tert-butyl  392 ± 2  +83 ± 2
- oxiranyl  395 ± 2  +88 ± 2
- isopropyl  395 ± 2  +86 ± 2
- ethyl  398 ± 2  +86 ± 2
- methyl  398 ± 1  +86 ± 2
- aminomethyl  399 ± 2  +89 ± 2
- methoxymethyl  400 ± 2  +91 ± 2
- fluoromethyl  400 ± 2  +87 ± 2
- propargyl  400 ± 2  +86 ± 2
- chloromethyl  401 ± 2  +86 ± 2
- ethynyl  403 ± 2  +89 ± 2
- 2-hydroxyethyl  403 ± 2  +88 ± 2
- cyanomethyl  405 ± 2  +86 ± 2
- chloro  406 ± 2  +69 ± 2
- difluoromethyl  407 ± 2  +89 ± 2
- bromo  411 ± 2  +74 ± 2
- cyano  416 ± 2  +90 ± 2
- H  416 ± 1  +100 ± 1
- trifluoromethyl  419 ± 2  +85 ± 2